Easiest reactions found, calculated (gas phase, no zero-point energy; relative to separate molecules; products apart, ions in contact; machine-learned potential)

FC1=CN=NC1.FN1CC1=S
- FN1C[C@@]12SN1C[C@@]2(F)C=N1: Ea = 59 ± 3 kJ/mol, energy change -113 ± 3 kJ/mol
- FC1=CN=N[C@@H]1[C@]1(S)CN1F: Ea = 94 ± 3 kJ/mol, energy change -127 ± 3 kJ/mol
- Fc1cnn(SC2CN2F)c1: Ea = 109 ± 3 kJ/mol, energy change -187 ± 3 kJ/mol

---

COC/[O+]=C(\C)CBr
- C=C(CBr)OC[OH+]C: Ea = 120 ± 2 kJ/mol, energy change 51 ± 2 kJ/mol
- C/[O+]=C(\C)CBr.C=O: Ea = 254 ± 2 kJ/mol, energy change 18 ± 2 kJ/mol
- C=C=O.C=[O+]C.CBr: Ea = 306 ± 2 kJ/mol, energy change 155 ± 2 kJ/mol
- C.C/C(CBr)=[O+]\C=O: Ea = 337 ± 2 kJ/mol, energy change 26 ± 2 kJ/mol

---

CC1=C(SC#N)CCC1
- C#N.C=C1CCCC1=S: Ea = 222 ± 3 kJ/mol, energy change 95 ± 3 kJ/mol
- C[C@@]12CCC[C@]1(C#N)S2: Ea = 251 ± 9 kJ/mol, energy change -30 ± 3 kJ/mol
- C=C1CCCC12SC2=N: Ea = 264 ± 3 kJ/mol, energy change 79 ± 3 kJ/mol
- CC1=C(N=C=S)CCC1: Ea = 269 ± 9 kJ/mol, energy change -29 ± 3 kJ/mol
- C#N.CC1=CCCC1=S: Ea = 295 ± 3 kJ/mol, energy change 61 ± 3 kJ/mol

---

CC#CSC(=N)CC
- CC=C=S.CCC#N: Ea = 116 ± 2 kJ/mol, energy change -5 ± 2 kJ/mol
- CC=C=N.CC=C=S: Ea = 237 ± 2 kJ/mol, energy change 110 ± 2 kJ/mol

---

C[C@@H](N)[C@H]1NCS1
- CC(N)/C=[NH+]/C[S-]: Ea = 106 ± 2 kJ/mol, energy change 71 ± 2 kJ/mol
- C=[NH+][C@@H]([S-])[C@@H](C)N: Ea = 111 ± 2 kJ/mol, energy change 62 ± 2 kJ/mol

---

CO[C@@H]1C=C[C@H](C)O1
- C=O.CC1CC=CO1: Ea = 222 ± 1 kJ/mol, energy change 64 ± 1 kJ/mol
- C/C=C/CC(=O)OC: Ea = 276 ± 1 kJ/mol, energy change -73 ± 1 kJ/mol

---

C#CC(C)(C)C.C/N=C(/F)CF
- C=C(N(C)/C(F)=C\F)C(C)(C)C: Ea = 183 ± 4 kJ/mol, energy change -82 ± 4 kJ/mol

---

C=CSN(N)CC
- CC=S.CCN=N: Ea = 118 ± 2 kJ/mol, energy change 23 ± 2 kJ/mol
- C/C=N/N.CC=S: Ea = 149 ± 2 kJ/mol, energy change 2 ± 2 kJ/mol
- CCN1NCCS1: Ea = 275 ± 2 kJ/mol, energy change -51 ± 2 kJ/mol